Lowest calculated barriers found (gas phase, no zero-point energy; products apart)

{"reactant": "C/C(=C(\\O[SiH3])OCCl)C(O)F", "reactions_kcal_mol": [{"product": "C/C(C=O)=C(\\O[SiH3])OCCl.F", "reaction_energy": 6, "barrier": 32, "error": 1, "type": "loss of hydrogen fluoride"}, {"product": "C[C@@](CCl)(C(=O)O[SiH3])[C@H](O)F", "reaction_energy": -37, "barrier": 66, "error": 2, "type": "[1,3] shift of a group"}]}

---

{"reactant": "CC1=C(C)CNC=C1", "reactions_kcal_mol": [{"product": "CC1=CC=NCC1C", "reaction_energy": -2, "barrier": 47, "error": 1, "type": "[1,5] hydrogen shift"}, {"product": "CC1=CCNC=C1C", "reaction_energy": 1, "barrier": 53, "error": 1, "type": "[1,5] hydrogen shift"}, {"product": "C=C1CNCC=C1C", "reaction_energy": 5, "barrier": 66, "error": 1, "type": "[1,5] hydrogen shift"}, {"product": "CC1=CCN2CC12C", "reaction_energy": 16, "barrier": 67, "error": 1}, {"product": "C[C@@]12C=CNC[C@@H]1C2", "reaction_energy": 10, "barrier": 73, "error": 1}, {"product": "CC1=C[CH-][NH+]=CC1C", "reaction_energy": 21, "barrier": 78, "error": 2, "type": "[1,2] hydrogen shift"}]}